Computed reactions, easiest found (gas phase, no zero-point energy; relative to the pair in contact; products in contact; closed-shell steps only; from a machine-learned potential)

Reactions of CS(=O)(=O)C1CO1.[BH4-]

| product | reaction energy (kcal/mol) | barrier (kcal/mol) | kind |
|---|---|---|---|
| B.CC([O-])S(C)(=O)=O | -8 ± 1 | 15 ± 1 |  |
| B.CS(=O)(=O)CC[O-] | 14 ± 1 | 25 ± 1 |  |
| C=C(O)S(C)(=O)=O.[BH4-] | -22 ± 1 | 55 ± 2 |  |

Reactions of C[O-].c1ccc(OC2CO2)cc1

| product | reaction energy (kcal/mol) | barrier (kcal/mol) | kind |
|---|---|---|---|
| COCC=O.[O-]c1ccccc1 | -44 ± 1 | 5 ± 1 |  |
| CO.[c-]1ccccc1OC1CO1 | 6 ± 1 | 6 ± 1 | hydrogen transfer between molecules |
| CO.c1ccc(O[C-]2CO2)cc1 | 6 ± 1 | 7 ± 1 | hydrogen transfer between molecules |
| CO.c1ccc(OC2[CH-]O2)cc1 | 9 ± 1 | 10 ± 1 | hydrogen transfer between molecules |
| CO.[c-]1cccc(OC2CO2)c1 | 14 ± 1 | 15 ± 1 | hydrogen transfer between molecules |

Reactions of C=CCC1CO1.[Br-]

| product | reaction energy (kcal/mol) | barrier (kcal/mol) | kind |
|---|---|---|---|
| C=CCC(Br)C[O-] | 22 ± 1 | 25 ± 1 |  |

Reactions of COC1CO1.[CH2-]C#N

| product | reaction energy (kcal/mol) | barrier (kcal/mol) | kind |
|---|---|---|---|
| COC([O-])CCC#N | -47 ± 1 | 10 ± 1 |  |
| CC#N.CO[C-]1CO1 | 16 ± 1 | 21 ± 1 | hydrogen transfer between molecules |
| CCC#N.O=CC[O-] | -40 ± 1 | 22 ± 1 |  |
| CC#N.COC1[CH-]O1 | 19 ± 1 | 23 ± 1 | hydrogen transfer between molecules |
| CC#N.[CH2-]OC1CO1 | 26 ± 1 | 28 ± 1 | hydrogen transfer between molecules |
| C=COC.N#CC[O-] | -20 ± 1 | 34 ± 1 |  |
| [CH2-]OC(CC#N)OC | 8 ± 1 | 66 ± 1 |  |

Reactions of C=CC1CO1.O=P([O-])(O)O

| product | reaction energy (kcal/mol) | barrier (kcal/mol) | kind |
|---|---|---|---|
| CC(OP(=O)([O-])O)C1CO1 | -10 ± 1 | 61 ± 1 | addition |

Reactions of C=C(C)C1CO1.[Cl-]

| product | reaction energy (kcal/mol) | barrier (kcal/mol) | kind |
|---|---|---|---|
| C=C(C)C(Cl)C[O-] | 18 ± 1 | 24 ± 1 |  |
| C/C(=C\C[O-])CCl | 26 ± 1 | 33 ± 1 |  |
| C=CC(=C)C.[O-]Cl | 54 ± 1 | 73 ± 1 |  |

Reactions of FC(F)C1CO1.O=[N+]=O

| product | reaction energy (kcal/mol) | barrier (kcal/mol) | kind |
|---|---|---|---|
| O=[N+]1COC(C(F)F)O1 | -62 ± 1 | 17 ± 1 |  |

Reactions of NC1CO1.[Br-]

| product | reaction energy (kcal/mol) | barrier (kcal/mol) | kind |
|---|---|---|---|
| NC([O-])CBr | 21 ± 1 | 24 ± 1 |  |